Substituent effects on [R]CCCO (loss of formaldehyde), calculated (gas phase, electronic energies; products apart; closed-shell steps only; lowest routes found; from a machine-learned potential)

R = ethynyl: C#CCCCO → C#CCC.C=O

barrier, reaction energy (kcal/mol)
ethynyl: 94.8 ± 0.3, 18.8 ± 0.2
chloro: 95.5 ± 0.4, 18.8 ± 0.3
acetoxy: 94.7 ± 0.3, 18.5 ± 0.3
dimethylphosphino: 92.3 ± 0.5, 18.3 ± 0.5
ethyl: 92.6 ± 0.3, 18.0 ± 0.2
acetyl: 95.0 ± 0.3, 19.7 ± 0.3
4-pyridyl: 92.9 ± 0.7, 18.4 ± 0.7
chloromethyl: 92.9 ± 0.5, 18.5 ± 0.4
propynyl: 94.0 ± 0.3, 18.8 ± 0.3
methoxy: 93.5 ± 0.3, 18.5 ± 0.2
oxiranyl: 96.6 ± 0.3, 20.6 ± 0.3
tert-butyl: 92.3 ± 0.3, 18.0 ± 0.3
allyl: 93.2 ± 0.3, 17.8 ± 0.3
amino: 95.3 ± 0.4, 21.4 ± 0.3
methoxycarbonyl: 95.6 ± 0.3, 19.6 ± 0.3
2-thienyl: 94.0 ± 0.6, 18.7 ± 0.6
H: 91.3 ± 2.0, 18.1 ± 0.2
phenyl: 93.3 ± 0.4, 18.5 ± 0.4
carbamoyl: 94.7 ± 0.5, 20.9 ± 0.5
dimethylamino: 93.0 ± 0.5, 18.0 ± 0.5
2-oxopropyl: 92.2 ± 0.3, 18.1 ± 0.3
dihydroxyboryl: 95.1 ± 0.5, 18.0 ± 0.5
4-aminophenyl: 92.5 ± 0.8, 18.9 ± 0.8
carboxy: 94.7 ± 0.3, 19.2 ± 0.3
fluoro: 95.0 ± 0.4, 18.3 ± 0.3
cyclobutyl: 91.8 ± 2.0, 17.9 ± 0.3
mercapto: 92.7 ± 2.0, 18.8 ± 0.3
methoxymethyl: 95.0 ± 0.3, 20.5 ± 0.3
vinyl: 93.7 ± 0.3, 18.8 ± 0.2
2-hydroxyethyl: 89.2 ± 0.3, 18.8 ± 0.3
bromo: 92.9 ± 2.0, 18.9 ± 0.3
isopropenyl: 93.7 ± 0.3, 18.7 ± 0.3
4-cyanophenyl: 93.9 ± 0.8, 18.1 ± 0.8
methyl: 92.4 ± 0.2, 18.0 ± 0.2
4-(trifluoromethyl)phenyl: 93.1 ± 1.0, 18.8 ± 1.0
trifluoromethoxy: 95.3 ± 0.7, 18.0 ± 0.6
phenoxy: 96.0 ± 0.4, 19.2 ± 0.5
fluoromethyl: 93.7 ± 0.4, 18.6 ± 0.4
silyl: 88.7 ± 2.0, 18.5 ± 0.3
4-methylphenyl: 93.8 ± 0.5, 18.7 ± 0.4
cyanomethyl: 94.4 ± 0.5, 18.5 ± 0.5
trimethylsilyl: 91.8 ± 0.6, 18.8 ± 0.6
cyclopropyl: 92.5 ± 0.3, 18.2 ± 0.3
difluoromethyl: 94.3 ± 0.5, 17.9 ± 0.5
4-chlorophenyl: 93.0 ± 0.8, 18.8 ± 0.8
2-furyl: 93.0 ± 0.4, 18.5 ± 0.4
carboxymethyl: 94.0 ± 0.3, 17.4 ± 0.3
isopropyl: 92.5 ± 0.3, 18.1 ± 0.3
trifluoromethyl: 95.8 ± 0.6, 17.9 ± 0.6
4-fluorophenyl: 93.4 ± 0.8, 19.1 ± 0.8
aminomethyl: 90.8 ± 0.4, 18.1 ± 0.4